Loss of methanethiol, calculated barrier and reaction energy (gas phase, electronic energies; products apart; closed-shell steps only; from a machine-learned potential, ±0.03 eV)

barrier, reaction energy in eV
- CS/C(O)=C/CCO → CS.O=C=CCCO: 2.05, 0.73
- C=C(F)/C(O)=N\C(O)SC → C=C(F)/C(O)=N\C=O.CS: 2.05, 0.35
- CS[C@H](O)C[C@@H]1CONC1=N → CS.N=C1NOCC1CC=O: 2.15, 0.64
- CSC1(C)BNCSC1 → C=C1BNCSC1.CS: 2.86, 0.95
- CSC(=O)[C@H](Cl)[C@]1(F)CO1 → CS.O=C=C(Cl)C1(F)CO1: 3.00, 1.77
- CSC1(C)CC(=O)O1 → C=C1CC(=O)O1.CS: 3.26, 1.22